Computed reactions, easiest found (gas phase, electronic energies; products apart; machine-learned potential, ±0.6 kcal/mol)

reaction, reaction energy, barrier (kcal/mol)
C=NC(=S)[C@H](C)[C@H](C)N >> C=N/C(S)=C/C.CC=N  +24.8  31.7
C=NC(=S)[C@H](C)[C@H](C)N >> C=N[C@]1(S)N[C@@H](C)[C@H]1C  +11.0  43.3
C=NC(=S)[C@H](C)[C@H](C)N >> C/N=C1/S[C@]1(C)[C@H](C)N  +5.9  54.5
C=NC(=S)[C@H](C)[C@H](C)N >> C=N/C(S)=C(/C)C(C)N  +6.5  65.2
C=CO[SiH2]OC(C)O >> C=CO[SiH2]O.CC=O  +9.9  32.0
C=CO[SiH2]OC(C)O >> C=CO.C=CO[SiH2]O  +19.2  59.6
C=CO[SiH2]OC(C)O >> C=CO[SiH3].CC(=O)O  +29.3  62.8
C=CO[SiH2]OC(C)O >> CC1OCCO[SiH2]O1  -8.9  67.6
C=CO[SiH2]OC(C)O >> C=CO[SiH2]OC=C.O  +20.6  73.0
C=CO[SiH2]OC(C)O >> C#C.CC(O)O[SiH2]O  +27.5  84.9
N/C(S)=C(\O)CCO >> [NH3+]/C([S-])=C(\O)CCO  +17.3  38.5
N/C(S)=C(\O)CCO >> N[C@H]1S[C@]1(O)CCO  +2.2  42.8
N/C(S)=C(\O)CCO >> N[C@H](S)[C@@]1(O)CCO1  +4.3  59.0
N/C(S)=C(\O)CCO >> C=C/C(O)=C(/N)S.O  +11.3  65.3
N/C(S)=C(\O)CCO >> C=C(O)C(N)=S.CO  +8.9  70.9
N/C(S)=C(\O)CCO >> N=C=C(O)CCO.S  +36.9  72.3
N/C(S)=C(\O)CCO >> N=C(S)C(=O)CCO.[H][H]  +22.2  74.1